[1,3] hydrogen shift, calculated (gas phase, no zero-point energy; closed-shell steps only; machine-learned potential, ±0.6 kcal/mol)

(barrier, reaction energy; kcal/mol)
C=C(/C(C)=C(/C)N)C(C)(C)N | C=C([NH3+])[C-](C)C(=C)C(C)(C)N | 73.7 | 50.6
COC1CC(O)=C(C)P1 | CO[C@H]1CC(=O)[C@@H](C)P1 | 65.2 | -7.7
C=C(OC)/C(S)=C\C | C=C(OC)C(=S)CC | 55.2 | -3.3
C=CNC[Si-]=[NH2+] | C/C=N/C[Si-]=[NH2+] | 62.8 | -5.8
C=NC(=C)/C(O)=C(/N)S | C=NC(=C)/C(O)=C(/[NH3+])[S-] | 30.4 | 14.7
O=C1CCC(F)(CF)C1 | OC1=CC(F)(CF)CC1 | 75.2 | 9.4